[3+2] cycloaddition, calculated (gas phase, no zero-point energy; relative to separate molecules; machine-learned potential, ±0.9 kcal/mol)

(barrier; kcal/mol)
- CC(=O)CO.[N-]=[N+]=N → CC1(CO)NN=NO1: 25.2
- C=[N+](C)[O-].OCOc1ccccc1 → CN1C[C@H]2C=C(OCO)C=C[C@H]2O1: 25.4
- C=[N+](C)[O-].NC(=O)CO → CN1COC(N)(CO)O1: 17.5
- C=[N+]=[N-].OCc1ccc(C(F)(F)F)cc1 → OC[C@]12C=CC(C(F)(F)F)=C[C@H]1N=NC2: 25.2
- C=[N+](C)[O-].CC#CCO → CC1=C(CO)CN(C)O1: 13.7
- C=[O+][O-].OCc1ccc(C(F)(F)F)cc1 → OCC1=C[C@H]2OOC[C@@]2(C(F)(F)F)C=C1: 7.3
- O=[O+][O-].OCc1ccc(F)cc1 → OCC1=CC=C(F)[C@H]2OOO[C@@H]12: 13.5
- C=[N+](C)[O-].N#Cc1ccc(CO)cc1 → CN1CN=C(c2ccc(CO)cc2)O1: 13.0
- C#CCO.CN=[N+]=[N-] → Cn1cc(CO)nn1: 17.2
- CN=[N+]=[N-].Nc1ccc(CO)cc1 → CN1N=N[C@H]2C=C(N)C=C[C@]21CO: 34.2
- C#[N+][O-].OCOc1ccccc1 → OCOC1=CC=C[C@H]2ON=C[C@@H]12: 20.9
- C=CCO.CN=[N+]=[N-] → CN1N=NCC1CO: 19.2